Computed reactions and their energies (gas phase, electronic energies; relative to separate molecules; ±0.7 kcal/mol)

Start: BC=C=O.S=C1CC1CBr
1. [BH2-]=C/C(O)=[S+]/C1=C(CBr)C1; ΔE = +7.3 kcal/mol  (addition)
2. [BH2-]=C/C(O)=[S+]/C1=CC1CBr; ΔE = +6.6 kcal/mol  (addition)
3. BCC(=O)SC1=CC1CBr; ΔE = +1.6 kcal/mol  (addition)
4. BCC(=O)SC1=C(CBr)C1; ΔE = +0.8 kcal/mol  (addition)